Calculated reactions and barriers (electronic energies, gas phase; reactants and products apart)

C[C:4](C)([OH:5])[CH2:6]Br.[OH:1][CH2:2][Cl:3] → C[C:4](C)=[CH:6]Br.[ClH:3].[O:1]=[CH2:2].[OH2:5] (fragmentation): broken O1–H7, C2–Cl3, C4–O5, C6–H8; formed Cl3–H8, H7–O5; energy change 31.1 ± 0.6 kcal/mol, barrier 50.5 ± 0.6 kcal/mol

CC1=C2C(=O)C(=N)[C:2]1(C)[O:1]2 → Cc1c(=[O:1])c(=O)c(=N)[c:2]1C (ring opening): broken O1–C2; energy change -89.6 ± 0.7 kcal/mol, barrier 13.6 ± 0.7 kcal/mol

CC12OC(=C1[CH3:1])C(=[O:2])C2=N → CC12OC(=C([OH:2])C1=N)C2=[CH2:1] ([1,5] hydrogen shift): broken C1–H3; formed O2–H3; energy change 21.1 ± 0.8 kcal/mol, barrier 41.1 ± 0.7 kcal/mol

FCS[C:1]1(F)[CH2:2][S:3]1 → FCS[CH:1](F)[CH:2]=[S:3] (rearrangement): broken C1–S3, C2–H4; formed C1–H4; energy change 2.8 ± 0.5 kcal/mol, barrier 50.4 ± 0.5 kcal/mol

F[CH2:1][S:2][C:3]1(F)C[S:4]1 → F[CH2:1][S:4]C[C:3](F)=[S:2] (rearrangement): broken C1–S2, C3–S4; formed C1–S4; energy change -7.9 ± 0.5 kcal/mol, barrier 60.7 ± 0.5 kcal/mol

FCS[C:1]1([F:2])[CH2:3][S:4]1 → FCS[C:1]([CH2:3][F:2])=[S:4] (rearrangement): broken C1–F2, C3–S4; formed F2–C3; energy change -6.5 ± 0.5 kcal/mol, barrier 62.4 ± 0.5 kcal/mol

FCS[C:1]1([F:2])S[CH2:3]1 → FCS[C:1]1=[CH:3]S1.[FH:2] (loss of hydrogen fluoride): broken C1–F2, C3–H4; formed F2–H4; energy change 39.9 ± 0.5 kcal/mol, barrier 65.2 ± 0.5 kcal/mol

FCS[C:1]1([F:2])[CH2:3][S:4]1 → FCS[C:1](=[CH2:3])[S:4][F:2] (rearrangement): broken C1–F2, C3–S4; formed F2–S4; energy change 10.2 ± 0.5 kcal/mol, barrier 76.2 ± 2.1 kcal/mol

F[CH2:1][S:2][C:3]1(F)C[S:4]1 → F[CH2:1][C:3]1(F)C[S:4][S:2]1 (rearrangement): broken C1–S2, C3–S4; formed C1–C3, S2–S4; energy change -10.2 ± 0.5 kcal/mol, barrier 81.2 ± 0.9 kcal/mol

O=[CH:1][CH:2](Cl)C(C=S)=[O:3] → S=C/C(=[CH:2]\Cl)[OH:3].[O+]#[C-:1] (loss of carbon monoxide): broken C1–C2, C1–H4; formed O3–H4; energy change -2.9 ± 0.6 kcal/mol, barrier 42.6 ± 0.6 kcal/mol

O=C[CH:1](Cl)C(=[O:2])[CH:3]=[S:4] → O=C/[C:1](Cl)=C1\[O:2][CH:3]1[SH:4] (rearrangement): broken C1–H5; formed O2–C3, S4–H5; energy change 26.2 ± 0.6 kcal/mol, barrier 47.8 ± 0.6 kcal/mol

O=C[CH:1](Cl)C(C=S)=[O:2] → O=C/[C:1](Cl)=C(/C=S)[OH:2] ([1,3] hydrogen shift): broken C1–H3; formed O2–H3; energy change -4.9 ± 0.6 kcal/mol, barrier 61.2 ± 0.6 kcal/mol

O=CC(Cl)C(=[O:1])[CH:2]=S → O=CC(Cl)C([OH:1])=[C:2]=S ([1,3] hydrogen shift): broken C2–H3; formed O1–H3; energy change 13.3 ± 0.6 kcal/mol, barrier 72.1 ± 2.1 kcal/mol